Computed reactions, easiest found (electronic energies, gas phase; products apart; closed-shell steps only; machine-learned potential)

OCC(Cc1ccc(Cl)cc1)OC(F)(F)F
→ FC(F)(F)O[C@H]1CO[C@H]2C=C(Cl)C=C[C@@H]2C1: barrier 360 ± 5 kJ/mol   ΔE = 102 ± 5 kJ/mol

CC(=O)NCC(CN)CO
→ C.NCC(CO)CN=C=O: barrier 372 ± 3 kJ/mol   ΔE = 77 ± 3 kJ/mol
→ C=C(CN)CO.CC(N)=O: barrier 380 ± 3 kJ/mol   ΔE = 82 ± 3 kJ/mol
→ C=O.CC(=O)NCCCN: barrier 400 ± 3 kJ/mol   ΔE = 94 ± 3 kJ/mol

CCC(C=O)ONC
→ CCC(=O)C=O.CN: barrier 227 ± 2 kJ/mol   ΔE = -110 ± 2 kJ/mol
→ C=N.CCC(O)C=O: barrier 246 ± 2 kJ/mol   ΔE = -81 ± 2 kJ/mol
→ CC/C(=C\O)ONC: barrier 307 ± 2 kJ/mol   ΔE = 41 ± 2 kJ/mol

C#C/C(=N\C)C(C)CC
→ C=C=C(N=C)C(C)CC: barrier 177 ± 3 kJ/mol   ΔE = 14 ± 3 kJ/mol
→ C=C=C=NC.C=CCC: barrier 268 ± 3 kJ/mol   ΔE = 154 ± 3 kJ/mol
→ C#C[C-]([NH+]=C)C(C)CC: barrier 291 ± 3 kJ/mol   ΔE = 114 ± 3 kJ/mol

COCC(CO)CC(C)=O
→ COC[C@H]1CO[C@](C)(O)C1: barrier 154 ± 2 kJ/mol   ΔE = -19 ± 2 kJ/mol
→ COCC(/C=C(/C)O)CO: barrier 314 ± 2 kJ/mol   ΔE = 40 ± 2 kJ/mol
→ C=C=O.COCC(C)CO: barrier 390 ± 2 kJ/mol   ΔE = 123 ± 2 kJ/mol
→ C=O.COCCCC(C)=O: barrier 397 ± 2 kJ/mol   ΔE = 84 ± 2 kJ/mol

CC(Cl)CO
→ C=CCO.Cl: barrier 226 ± 1 kJ/mol   ΔE = 98 ± 1 kJ/mol
→ CCC=O.Cl: barrier 233 ± 2 kJ/mol   ΔE = 38 ± 1 kJ/mol
→ C/C=C/O.Cl: barrier 247 ± 1 kJ/mol   ΔE = 75 ± 1 kJ/mol
→ C/C=C\O.Cl: barrier 248 ± 2 kJ/mol   ΔE = 74 ± 1 kJ/mol
→ CC1CO1.Cl: barrier 252 ± 1 kJ/mol   ΔE = 131 ± 1 kJ/mol
→ CC(O)CCl: barrier 261 ± 2 kJ/mol   ΔE = -3 ± 1 kJ/mol
→ OCCCCl: barrier 291 ± 2 kJ/mol   ΔE = 14 ± 1 kJ/mol
→ C=C(C)Cl.O: barrier 317 ± 1 kJ/mol   ΔE = 54 ± 1 kJ/mol
→ CC(Cl)C=O.[H][H]: barrier 391 ± 2 kJ/mol   ΔE = 118 ± 1 kJ/mol
→ C=O.CCCl: barrier 412 ± 2 kJ/mol   ΔE = 92 ± 1 kJ/mol

C#CC(C)CO
→ C=C=CC.C=O: barrier 195 ± 1 kJ/mol   ΔE = 82 ± 1 kJ/mol
→ C#CC(=C)C.O: barrier 292 ± 1 kJ/mol   ΔE = 41 ± 1 kJ/mol
→ CC=C=CCO: barrier 310 ± 1 kJ/mol   ΔE = 0 ± 1 kJ/mol
→ CC1C/C1=C\O: barrier 320 ± 1 kJ/mol   ΔE = 6 ± 1 kJ/mol
→ C=C1OCC1C: barrier 330 ± 1 kJ/mol   ΔE = -31 ± 1 kJ/mol
→ C#CCC.C=O: barrier 394 ± 1 kJ/mol   ΔE = 85 ± 1 kJ/mol

CSC(C)CO
→ C=CCO.CS: barrier 282 ± 2 kJ/mol   ΔE = 112 ± 2 kJ/mol
→ C=C(C)SC.O: barrier 300 ± 2 kJ/mol   ΔE = 40 ± 2 kJ/mol
→ C=O.CCSC: barrier 388 ± 2 kJ/mol   ΔE = 90 ± 2 kJ/mol
→ CSCCCO: barrier 421 ± 2 kJ/mol   ΔE = 11 ± 2 kJ/mol
→ CCC(O)SC: barrier 447 ± 2 kJ/mol   ΔE = -7 ± 2 kJ/mol